Calculated reactions, lowest barriers found (gas phase, no zero-point energy; products apart; closed-shell steps only; machine-learned potential)

{"reactant": "C/N=C/C(SC)=C(C)C", "reactions_kcal_mol": [{"product": "CSC1=CN(C)C1(C)C", "reaction_energy": 15.5, "barrier": 41.8, "error": 0.6, "type": "ring closure (ring of 4)"}, {"product": "C=N/C=C(/SC)C(C)C", "reaction_energy": 3.0, "barrier": 72.0, "error": 2.1, "type": "[1,5] hydrogen shift"}, {"product": "C.C=C(C)C(=S)/C=N/C", "reaction_energy": 15.9, "barrier": 72.1, "error": 0.6, "type": "loss of methane"}, {"product": "C=[S+][C-](/C=N/C)C(C)C", "reaction_energy": 28.4, "barrier": 78.3, "error": 2.1, "type": "[1,4] hydrogen shift"}]}

{"reactant": "C[C@H]1C(=O)CCO[C@@H]1O", "reactions_kcal_mol": [{"product": "CC(C=O)C(=O)CCO", "reaction_energy": 9.0, "barrier": 46.0, "error": 0.4}, {"product": "CCC(=O)CCOC=O", "reaction_energy": -3.9, "barrier": 80.0, "error": 0.4}, {"product": "C[C@H]1C(=O)C[CH-][OH+][C@@H]1O", "reaction_energy": 83.8, "barrier": 98.0, "error": 0.4, "type": "[1,2] hydrogen shift"}]}

{"reactant": "CS/C=C(/F)C(C)O", "reactions_kcal_mol": [{"product": "C.C/C(O)=C(\\F)C=S", "reaction_energy": 3.0, "barrier": 66.8, "error": 0.6, "type": "loss of methane"}, {"product": "C.C/C(O)=C(/F)C=S", "reaction_energy": 7.6, "barrier": 68.2, "error": 0.6, "type": "loss of methane"}, {"product": "CC=O.CS/C=C/F", "reaction_energy": 16.9, "barrier": 89.7, "error": 0.6, "type": "loss of acetaldehyde"}]}